Computed activation energies (gas phase, no zero-point energy; relative to separate molecules; ±0.6 kcal/mol)

**C=CN.CCC=C=S**
- C=C[NH2+]/C([S-])=C/CC: Ea = 5.7 kcal/mol
- CC/C=C(\S)CC=N: Ea = 6.7 kcal/mol
- CC/C=C(\[S-])CC=[NH2+]: Ea = 10.6 kcal/mol
- CCC#CSC(C)N: Ea = 23.9 kcal/mol
- C/C=C/C(=S)C(C)N: Ea = 36.9 kcal/mol

**CCCC(O)(Cl)OC**
- CCCC(=O)OC.Cl: Ea = 14.0 kcal/mol
- CCCC(=O)Cl.CO: Ea = 43.4 kcal/mol
- CCCC(=O)O.CCl: Ea = 61.2 kcal/mol
- CCC.COC(=O)Cl: Ea = 86.9 kcal/mol